Calculated reaction energies (gas phase, electronic energies; reactants and products apart)

COC(C)(N)S

| product | reaction energy (kcal/mol) |
|---|---|
| COC(C)([NH3+])[S-] | +19.2 ± 0.4 |
| CC(N)=S.CO | +1.8 ± 0.4 |
| COC(C)=S.N | +1.6 ± 0.4 |
| C=C(N)OC.S | +16.8 ± 0.4 |
| CC(=N)S.CO | +11.8 ± 0.4 |

---

CC1=CC=C=C1.CN1NC1=C=O

| product | reaction energy (kcal/mol) |
|---|---|
| CC1=CC=CC1C(=O)C1=NN1C | -107.8 ± 2.2 |

---

F/C=C\CCl.NO

| product | reaction energy (kcal/mol) |
|---|---|
| C=CC(F)NO.Cl | -8.2 ± 0.5 |
| ONC(F)CCCl | -26.3 ± 0.5 |
| ONC(CF)CCl | -22.4 ± 0.5 |
| NOC(F)CCCl | -28.2 ± 0.5 |

---

CS(=O)/C=C/CCl.NN

| product | reaction energy (kcal/mol) |
|---|---|
| C=CC(NN)S(C)=O.Cl | -5.9 ± 0.6 |
| C[S+](O)[CH-]C(CCl)NN | +3.6 ± 0.6 |
| CS(=O)C(CCCl)NN | -23.0 ± 0.6 |